Computed barriers for different R in [R]CC(=O)C=C(O)N(C)C ([1,5] hydrogen shift) (gas phase, electronic energies; lowest routes found; ±3 kJ/mol)

R = hydroxy: CN(C)/C(O)=C/C(=O)CO → CN(C)C(=O)/C=C(\O)CO

| R | barrier (kJ/mol) | reaction energy (kJ/mol) |
|---|---|---|
| amino | 3 | -17 |
| methylthio | 3 | -15 |
| acetoxy | 5 | -14 |
| hydroxy | 7 | -8 |
| tert-butyl | 7 | -19 |